Computed reactions, easiest found (gas phase, no zero-point energy; reactants and products apart; closed-shell steps only)

CC[C@@H](OC)[C@H](C)OC

| product | barrier (kcal/mol) | reaction energy (kcal/mol) |
|---|---|---|
| C/C=C/C(C)OC.CO | 71.9 ± 0.4 | 15.4 ± 0.4 |
| C=O.CCC(CC)OC | 88.6 ± 2.0 | 10.7 ± 0.4 |
| C=O.CCCC(C)OC | 90.1 ± 2.0 | 10.2 ± 0.4 |
| C.C=C.COC(C)C=O | 94.4 ± 0.4 | 27.2 ± 0.4 |


COC(C)(O)c1ccccc1

| product | barrier (kcal/mol) | reaction energy (kcal/mol) |
|---|---|---|
| CC(=O)c1ccccc1.CO | 42.7 ± 0.4 | 9.0 ± 0.4 |
| COC(C)=O.c1ccccc1 | 77.8 ± 0.5 | -1.6 ± 0.4 |
| C.COC(=O)c1ccccc1 | 78.9 ± 0.5 | -6.3 ± 0.4 |
| C[C@@]1(O)OC[C@@H]2C=CCC=C21 | 97.3 ± 2.1 | 17.1 ± 0.5 |


CC1=C(F)CN1.O=C1NC1Br

| product | barrier (kcal/mol) | reaction energy (kcal/mol) |
|---|---|---|
| C[C@@H]1NC[C@@]1(F)OC1=N[C@@H]1Br | 38.7 ± 0.8 | -20.3 ± 0.8 |
| C[C@@]1(O[C@H]2N[C@H]2Br)NC=C1F | 48.3 ± 0.8 | -10.1 ± 0.8 |


C=C(C(N)N)C(C)CC

| product | barrier (kcal/mol) | reaction energy (kcal/mol) |
|---|---|---|
| C=C(C=N)C(C)CC.N | 58.8 ± 0.6 | 12.6 ± 0.6 |


C[C@@H](CS)O[C@@H]1CN1N

| product | barrier (kcal/mol) | reaction energy (kcal/mol) |
|---|---|---|
| CC(CS)O[C-]1CN1[NH3+] | 62.0 ± 0.6 | 60.7 ± 0.6 |
| C/C=C/S.NN1CC1O | 66.0 ± 0.6 | 16.7 ± 0.6 |


COCC(C#[O+])Oc1ccccc1

| product | barrier (kcal/mol) | reaction energy (kcal/mol) |
|---|---|---|
| C1=[O+]COCC1Oc1ccccc1 | 28.3 ± 0.5 | -4.2 ± 0.5 |


N/C(=C\F)NN=C=S

| product | barrier (kcal/mol) | reaction energy (kcal/mol) |
|---|---|---|
| N#CSC(F)C(=N)N | 13.9 ± 0.6 | -35.0 ± 0.6 |
| NC1=[NH+]N=C([S-])C1F | 19.3 ± 0.6 | -6.0 ± 0.6 |
| N/C(CF)=N\N=C=S | 44.1 ± 0.6 | -21.6 ± 0.6 |
| NC(=C\F)/N=N/C=S | 68.5 ± 2.1 | 5.3 ± 0.6 |


CC(=O)C1CCO1

| product | barrier (kcal/mol) | reaction energy (kcal/mol) |
|---|---|---|
| C=CC(C)=O.C=O | 56.9 ± 2.0 | 8.9 ± 0.3 |
| C=C.CC(=O)C=O | 66.3 ± 2.0 | 9.2 ± 0.3 |
| C=C(O)C1CCO1 | 69.8 ± 0.3 | 8.8 ± 0.3 |
| C/C(O)=C1/CCO1 | 71.2 ± 0.3 | 10.8 ± 0.3 |
| C[C@@H]1O[C@H]1CC=O | 77.2 ± 0.3 | 3.4 ± 0.3 |


[BH3-]O/C(C)=[O+]\CC#C

| product | barrier (kcal/mol) | reaction energy (kcal/mol) |
|---|---|---|
| BOC(C)OCC#C | 15.4 ± 0.6 | -22.9 ± 0.6 |


COC(O)Cc1ccco1

| product | barrier (kcal/mol) | reaction energy (kcal/mol) |
|---|---|---|
| CO.O=CCc1ccco1 | 46.4 ± 0.4 | 16.5 ± 0.4 |
| CO[C@@H]1C[C@@]2(C=CCO2)O1 | 70.7 ± 0.4 | 21.6 ± 0.4 |
| COC=O.Cc1ccco1 | 80.5 ± 0.4 | 0.7 ± 0.4 |
| CO[C@@]1(O)C[C@]12C=CCO2 | 87.7 ± 0.4 | 34.8 ± 0.4 |
| C=C=CC(=O)CC(O)OC | 93.0 ± 0.4 | 24.1 ± 0.4 |


CC1=C=CSC(C)S1

| product | barrier (kcal/mol) | reaction energy (kcal/mol) |
|---|---|---|
| CC#CC=S.CC=S | 30.9 ± 0.6 | 25.4 ± 0.6 |
| C#CC(C)=S.CC=S | 36.0 ± 0.7 | 26.4 ± 0.6 |
| C=CS/C=C/C(C)=S | 46.5 ± 2.1 | -13.4 ± 0.6 |
| C=CS/C(C)=C/C=S | 48.2 ± 2.1 | -12.1 ± 0.6 |


ON1CCOC1(F)Cl

| product | barrier (kcal/mol) | reaction energy (kcal/mol) |
|---|---|---|
| OC1(F)OCCN1Cl | 47.5 ± 0.6 | -18.0 ± 0.6 |
| [O-][NH+]1CCOC1(F)Cl | 53.6 ± 0.6 | 23.5 ± 0.6 |
| O=C(F)N(O)CCCl | 59.1 ± 0.6 | -17.1 ± 0.6 |
| FC1(Cl)N=CCO1.O | 60.1 ± 0.6 | -26.9 ± 0.6 |
| C/C=N/O.O=C(F)Cl | 78.8 ± 0.6 | 0.2 ± 0.6 |
| O=C(Cl)N(O)CCF | 79.9 ± 0.6 | -8.8 ± 0.6 |
| C=CN(O)C(=O)Cl.F | 99.8 ± 0.6 | 1.1 ± 0.6 |